Computed reactant, transition state and product (electronic energies, gas phase; from a machine-learned potential, ±0.5 kcal/mol)

CC1=NC1N=O → Cc1ncno1 ([1,3] shift of a group)

Reactant (Å):
C 1.1 1.1 -0.1
C -0.2 0.4 0.1
N -1.2 0.2 0.8
C -1.0 -0.7 -0.4
N -0.7 -2.1 -0.1
O -0.1 -2.2 0.9
H 1.1 1.6 -1.0
H 1.1 1.9 0.7
H 1.9 0.4 0.1
H -1.7 -0.6 -1.3

Transition state (Å), 27.3 kcal/mol above it:
C 1.1 1.0 0.1
C -0.3 0.5 0.2
N -1.5 0.4 0.2
C -1.3 -0.9 -0.6
N -0.6 -1.9 -0.0
O 0.2 -1.6 0.9
H 1.2 1.9 -0.5
H 1.4 1.2 1.2
H 1.7 0.2 -0.3
H -1.8 -0.9 -1.5

Product (Å), at -70.7 kcal/mol:
C 1.2 1.0 0.4
C 0.1 0.1 0.0
N -1.0 0.4 -0.6
C -1.6 -0.9 -0.7
N -0.9 -1.9 -0.2
O 0.2 -1.2 0.3
H 1.0 1.9 0.0
H 1.3 1.0 1.5
H 2.2 0.6 0.1
H -2.5 -1.0 -1.2

Bond lengths, start to saddle to product (Å; atoms in order): C2–C4 1.45, 1.86, 2.07; C2–O6 2.72, 2.25, 1.34


CN[C@@](C)(O)[C@H](C)OC → CN.COC(C)C(C)=O (loss of methylamine)

Reactant (Å):
C -0.7 -0.0 -2.4
N 0.3 -0.5 -1.4
C -0.1 -0.7 -0.0
C -1.6 -1.2 0.1
O 0.7 -1.8 0.5
C 0.2 0.5 0.9
C -0.7 1.6 0.7
O 1.5 0.9 0.6
C 2.5 0.4 1.6
H -1.5 -0.8 -2.6
H -1.3 0.9 -2.1
H -0.2 0.2 -3.3
H 1.1 0.1 -1.4
H -1.7 -2.1 -0.5
H -2.3 -0.5 -0.3
H -1.8 -1.4 1.1
H 0.9 -2.3 -0.3
H 0.1 0.1 1.9
H -0.6 2.0 -0.3
H -1.8 1.4 0.9
H -0.4 2.4 1.4
H 2.5 -0.6 1.6
H 3.4 0.9 1.3
H 2.2 0.8 2.6

Transition state (Å), 33.9 kcal/mol above it:
C -0.6 -0.3 -2.5
N 0.3 -0.4 -1.3
C -0.2 -0.7 0.1
C -1.7 -1.1 0.1
O 0.6 -1.8 0.4
C 0.1 0.5 1.0
C -0.7 1.7 0.8
O 1.5 0.9 0.7
C 2.5 0.3 1.6
H -1.2 -1.2 -2.5
H -1.2 0.5 -2.4
H 0.0 -0.2 -3.4
H 1.0 0.3 -1.2
H -1.8 -2.0 -0.4
H -2.3 -0.3 -0.3
H -2.0 -1.2 1.2
H 0.9 -1.5 -0.9
H 0.1 0.2 2.0
H -0.7 2.0 -0.3
H -1.8 1.5 1.0
H -0.4 2.5 1.4
H 2.4 -0.8 1.5
H 3.4 0.7 1.2
H 2.3 0.6 2.6

Product (Å), at 4.9 kcal/mol:
C 0.5 0.6 -3.4
N 0.1 0.1 -2.1
C -0.4 -1.1 0.9
C -1.8 -1.7 1.4
O 0.3 -1.8 0.3
C -0.1 0.3 1.3
C -1.2 1.3 0.8
O 1.1 0.7 0.8
C 2.2 0.2 1.5
H -0.2 0.3 -4.2
H 0.5 1.7 -3.4
H 1.5 0.4 -3.8
H 0.8 0.3 -1.4
H -1.7 -2.7 1.4
H -2.5 -1.3 0.7
H -2.0 -1.3 2.4
H 0.2 -1.0 -2.2
H -0.1 0.3 2.4
H -1.2 1.2 -0.3
H -2.1 1.1 1.2
H -0.9 2.3 1.1
H 2.3 -0.9 1.4
H 3.1 0.6 1.1
H 2.2 0.5 2.6

Changing bonds at start, saddle and product (Å; atoms numbered as listed): N2–C3 1.45, 1.55, 3.33; O5–H17 0.96, 1.37, 2.60; N2–H17 2.20, 1.20, 1.01